Isomers, calculated energies in kJ/mol (gas phase, no zero-point energy; best shapes found; ±2 kJ/mol)

CNC(=O)CC(C)S  0
C[C@@H]1C[C@@H](O)N(C)S1  96
CNSC(C)CC=O  126
CNSC(C)/C=C/O  162

C=C(CC[SiH](C)F)OC  0
C=CCC[SiH](C)OCF  61
C[Si@@H]1CC[C@H](OCF)C1  117
C[Si@@H]1CC[C@@H](OCF)C1  118
C[SiH2]CCC(=O)CCF  144
C=C(CC[SiH2]C)OCF  216

C=C1C=CC(=O)NC1  0
C=C1C=CC(O)=NC1  41
OC1=N[C@@H]2C[C@@H]2C=C1  66
C=C1C=NC(O)=CC1  74
C=C1C=N[C@@]2(O)C[C@@H]12  139
C=C=C/C=C(/O)N=C  223
OC1=NCC2=CC1C2  286

CC(=O)C(N)=C(N)N  0
CC(=O)C(=N)C(N)N  62
C=C(O)C(=N)C(N)N  120